Computed reactions and their energies (electronic energies, gas phase; products apart; closed-shell steps only; from a machine-learned potential, ±2 kJ/mol)

BCCC1(SN)CN1
  BCCC1=NC1.NS   reaction energy 121 kJ/mol
  BC/C=C(\CN)SN   reaction energy -46 kJ/mol
  BCC/C(=N\C)SN   reaction energy -55 kJ/mol
  BCC/C(=N/C)SN   reaction energy -56 kJ/mol
  BC=C.NSC1CN1   reaction energy 100 kJ/mol